Computed reactions, easiest found (gas phase, electronic energies; reactants and products apart; closed-shell steps only; from a machine-learned potential)

N/C=N\C(=C/O)C(N)ON
1. N=CN[C@@H](C=O)[C@H](N)ON; ΔE -6 ± 1 kcal/mol; barrier 47 ± 1 kcal/mol
2. N/C=N\C(=C\N)CO.N=O; ΔE 37 ± 1 kcal/mol; barrier 53 ± 1 kcal/mol

---

CC1=C(C)C(C)NCC1=O
1. C=C1[C@@]2(O)CN[C@@H](C)[C@@]12C; ΔE 38 ± 1 kcal/mol; barrier 64 ± 1 kcal/mol
2. CC1=C(C)[C@@]2(O)CN2[C@@H]1C; ΔE 23 ± 1 kcal/mol; barrier 66 ± 1 kcal/mol
3. CC1=C(C)C(C)NC=C1O; ΔE 12 ± 1 kcal/mol; barrier 70 ± 1 kcal/mol  ([1,3] hydrogen shift)
4. CC1=C(C)C(C)=C(O)CN1; ΔE 8 ± 1 kcal/mol; barrier 75 ± 1 kcal/mol  ([1,5] hydrogen shift)
5. C=C/C(C)=C(/C)C(=O)CN; ΔE 19 ± 1 kcal/mol; barrier 75 ± 1 kcal/mol
6. C/C=N\CC(=O)/C(C)=C/C; ΔE 19 ± 1 kcal/mol; barrier 94 ± 1 kcal/mol
7. C/C=N/CC(=O)/C(C)=C/C; ΔE 17 ± 1 kcal/mol; barrier 96 ± 2 kcal/mol

---

CC(=N)N1OC(C)C1=N
1. C/C(N)=N\OC(C)C#N; ΔE -20 ± 1 kcal/mol; barrier 36 ± 1 kcal/mol
2. CC#N.CC1ON=C1N; ΔE 6 ± 1 kcal/mol; barrier 39 ± 1 kcal/mol
3. CC#N.CC1[OH+]N=C1[NH-]; ΔE 47 ± 1 kcal/mol; barrier 42 ± 1 kcal/mol

---

C=C1NN(C)S1
1. C=C([S-])/[NH+]=N\C; ΔE 5 ± 1 kcal/mol; barrier 27 ± 2 kcal/mol  (ring opening)
2. C=C([NH-])/[S+]=N\C; ΔE 16 ± 2 kcal/mol; barrier 37 ± 2 kcal/mol  (ring opening)
3. C=C=[NH+]N(C)[S-]; ΔE 34 ± 1 kcal/mol; barrier 40 ± 1 kcal/mol  (ring opening)

---

C=C=S.C[C@@H]1[C@H]2SCN12
1. C[C@@H]1C(=S)C[C@H]2SCN12; ΔE -53 ± 1 kcal/mol; barrier 41 ± 1 kcal/mol
2. C=C(S)C[C@@H]1[C@H]2SCN12; ΔE -24 ± 1 kcal/mol; barrier 56 ± 1 kcal/mol  (addition)

---

C=C(C(=O)SC)C(C)(Cl)CC
1. C=C(CC)C(=C)C(=O)SC.Cl; ΔE 18 ± 1 kcal/mol; barrier 53 ± 1 kcal/mol  (loss of hydrogen chloride)
2. C=C(C(=O)SC)/C(C)=C\C.Cl; ΔE 16 ± 1 kcal/mol; barrier 53 ± 1 kcal/mol  (loss of hydrogen chloride)
3. C=S.CCC(C)(Cl)C(C)=C=O; ΔE 37 ± 1 kcal/mol; barrier 56 ± 1 kcal/mol
4. CCC(C)(Cl)C1=C(SC)OC1; ΔE 32 ± 1 kcal/mol; barrier 56 ± 1 kcal/mol  (ring closure (ring of 4))
5. CS/C(O)=C1/CCCC1(C)Cl; ΔE 1 ± 1 kcal/mol; barrier 89 ± 1 kcal/mol